Loss of methanol, calculated barrier and reaction energy (gas phase, electronic energies; products apart; closed-shell steps only; ±0.6 kcal/mol)

barrier, reaction energy in kcal/mol
- COC(P)C(=O)C(N)=O → CO.NC(=O)C(=O)C=P: 50.2, 12.4
- CCC(Br)CC(C)(C)OC → C=C(C)CC(Br)CC.CO: 67.0, 16.6
- COC(P)CCF → CO.FC/C=C\P: 70.1, 17.2
- CO[C@@](F)(Cl)[C@@H](C)O → C/C(O)=C(\F)Cl.CO: 89.2, 28.2
- C=CCC(C)C(=S)OC → C=CCC(C)=C=S.CO: 89.2, 35.2
- COC(C)(Cl)/C(N)=C(/C)CCl → CC(=C/Cl)/C(N)=C(\C)Cl.CO: 91.3, 16.5